[1,2] hydrogen shift, calculated (electronic energies, gas phase; closed-shell steps only; ±0.03 eV)

(reaction energy; eV)
CC1OCOCCN1C → CC1OC[OH+][CH-]CN1C: 3.63
C/C=C(/CC)NC#CS → C/C=C(CC)\N=C/[C]S: 1.15
C/N=C/C(=N\O)N(C)O → C/N=C/C(N[O-])=[N+](\C)O: 0.36
C[O+]=C1C=CC(=CCSC(C)=O)C=C1 → COc1ccc(/C=C\[SH+]C(C)=O)cc1: 1.07
COC1=CNCC1C → CO[C@@H]1[C]NC[C@@H]1C: 1.23
CCC1C=NCC1(C)C → CCC1[C]NCC1(C)C: 1.41